Calculated barriers for different R in [R]COC(=O)OC with hydrogen fluoride (electronic energies, gas phase; reactants and products apart; closed-shell steps only; lowest routes found; ±3 kJ/mol)

R = trifluoromethoxy: COC(=O)OCOC(F)(F)F.F → CF.O=C(O)OCOC(F)(F)F

barrier, reaction energy (kJ/mol)
- fluoromethyl  288  14
- chloromethyl  287  14
- 2-thienyl  292  13
- trifluoromethoxy  290  15
- chloro  283  15
- formyl  284  14
- dimethylamino  291  14